Computed activation energies (electronic energies, gas phase; relative to separate molecules; machine-learned potential, ±0.5 kcal/mol)

CC(=O)OCN.Cl
- CC(O)(Cl)OCN: barrier 20 kcal/mol
- CC(=O)Cl.NCO: barrier 30 kcal/mol